Loss of ethane: 11 computed examples (electronic energies, gas phase; closed-shell steps only; machine-learned potential)

(barrier; kJ/mol)
CCOCC(CC)CC>>C/C=C\COCC.CC  400 ± 9
CC[C@@H](S)[C@@H]1C[C@H]1N>>CC.N[C@@H]1C[C@H]1C=S  363 ± 9
CCC(O)(Br)C1(C=O)CC1>>CC.O=CC1(C(=O)Br)CC1  362 ± 3
CCC(S)CP(OC)OC>>CC.COP(CC=S)OC  368 ± 9
CCC(=S)NN(C)C>>CC.CN(C)N=C=S  360 ± 2
CC/C(=N\C)NO>>CC.CN=C=NO  397 ± 2
CC[C@@]1(N)N=CC[C@@H]1N>>CC.NC1=NC=CC1N  305 ± 3
CCC(C)(S)CCOC>>CC.COCCC(C)=S  327 ± 3
CCC(C)(N)C(C)(C)C=O>>CC.CC(=N)C(C)(C)C=O  424 ± 3
CCC(N)OCF>>CC.N=COCF  440 ± 2
CC/C(=N\C)NO>>CC.CN=C=[NH+][O-]  339 ± 2